[4+2] cycloaddition, calculated (electronic energies, gas phase; relative to separate molecules; from a machine-learned potential)

(reaction energy; kcal/mol)
C#C/C(O)=C\C.C=C(Cl)C(C)=O | CC(=O)[C@@]1(Cl)CC=C=C(O)[C@H]1C | -20.1 ± 0.8
C=C1[C@@H]2S[C@]12Br.OC1=CN=NC1 | O[C@@]12C=NN(C[C@@]13[C@@H]1S[C@@]13Br)C2 | -29.6 ± 0.8
C#CC(C)N1OS1.C=C(F)C12[CH-][S+]1O2 | CC(C1=CC2[S+]3OC23[C-](F)C1)N1OS1 | -49.9 ± 1.0
C#CC(C)C=C.O=C/N=C1/CP1 | C#C[C@@H](C)[C@H]1C[C@]2(CP2)N=CO1 | -44.9 ± 0.8
C=C=C(N)C#N.O=C=C1COC1 | C=C1OC(=C2COC2)N=C=C1N | +9.6 ± 2.2
C=NC(=N)Cl.N#COC(N)F | NC(F)OC1=NCN=C(Cl)N1 | -48.6 ± 0.8
C=CC(=S)ON.O=C1CCNC1 | NOC1=CCOC2(CCNC2)S1 | -5.7 ± 0.8
C=C([SiH3])NO.C=C=C=C(N)O | N[C@@]1(O)C#CCC[C@@]1([SiH3])NO | -6.5 ± 0.8
C=C=C(S)C=C.S=CCl | C=C1SC(Cl)CC=C1S | -57.6 ± 0.7
C#C/C(O)=C\C.C=C(Cl)C(C)=O | C#C[C@@]1(O)OC(C)=C(Cl)C[C@H]1C | -29.0 ± 0.8
C=C(P)/N=N/Cl.O=C=C=C(O)P | O=C=C1CC(P)=NN(Cl)C1(O)P | -31.0 ± 0.8
C#C/N=C(\C)F.C=CC#CCCl | C=CC1=C(CCl)C=C=NC1(C)F | -32.3 ± 0.8